Calculated reaction energies (gas phase, no zero-point energy; products apart; closed-shell steps only; machine-learned potential, ±0.6 kcal/mol)

Reactant: C/C(=C\F)CN(C)C
Product: C=C(C)CF.C=NC
Reaction energy: 16.4 kcal/mol